Computed barriers and reaction energies (electronic energies, gas phase; reactants and products apart)

CO[CH2:1][O:2][CH2:3]C1=[C:4](C)C1 → CO[CH:1]=[O:2].C[CH:4]1CC1=[CH2:3] (fragmentation): broken C1-H5, O2-C3; formed C4-H5; barrier 185 ± 2 kJ/mol; ΔE = -93 ± 2 kJ/mol

COC[O:1][CH2:2]C1=C([CH3:3])C1 → C1C(=[CH2:2])C1=[CH2:3].COC[OH:1] (fragmentation): broken O1-C2, C3-H4; formed O1-H4; barrier 293 ± 2 kJ/mol; ΔE = 55 ± 2 kJ/mol


CNC(C)/C(C(Br)=[CH2:1])=C(\C)[OH:2] → CNC(C)/C(C(C)=[O:2])=C(\Br)[CH3:1] ([1,5] hydrogen shift): broken O2-H3; formed C1-H3; barrier 98 ± 3 kJ/mol; ΔE = -43 ± 3 kJ/mol


C[C@@:1]1([O:2][CH:3]=O)[C@](Cl)(C=N)C[O:4]1 → C[C:1](C(Cl)(C=N)C[O:4][CH:3]=O)=[O:2] (rearrangement): broken C1-O4, O2-C3; formed C3-O4; barrier 174 ± 3 kJ/mol; ΔE = -62 ± 3 kJ/mol

C[C@:1]1([O:2][CH:3]=O)OC[C@@]1(Cl)C=N → C[C@@H:1]1OC[C@@]1(Cl)C=N.O=[C:3]=[O:2] (loss of carbon dioxide): broken C1-O2, C3-H4; formed C1-H4; barrier 265 ± 3 kJ/mol; ΔE = -56 ± 3 kJ/mol

C[C@:1]1(OC=O)[O:2][CH2:3][C@@:4]1(Cl)C=N → C/[C:1](OC=O)=[C:4](\Cl)C=N.[O:2]=[CH2:3] (retro-[2+2] cycloaddition): broken C1-O2, C3-C4; barrier 283 ± 3 kJ/mol; ΔE = 69 ± 3 kJ/mol

N=C[C@]1(Cl)C[O:3][C@@:2]1(OC=O)[CH3:1] → N=CC(Cl)(C[OH:3])[C:2](OC=O)=[CH2:1] (rearrangement): broken C1-H4, C2-O3; formed O3-H4; barrier 292 ± 3 kJ/mol; ΔE = 3 ± 3 kJ/mol

C[C@@]1(OC=O)O[CH2:1][C@@:2]1(C=N)[Cl:3] → C[C@@]1(OC=O)O[C@@H:1]([Cl:3])[C@H:2]1C=N (rearrangement): broken C1-H4, C2-Cl3; formed C1-Cl3, C2-H4; barrier 331 ± 3 kJ/mol; ΔE = -12 ± 3 kJ/mol


O=C=C/[CH:3]=[CH:4]\Cl.OC1=[C:1](O)C[NH:2]1 → O=C=C[CH2:3][C@H:4](Cl)[C@@:1]1(O)C[N:2]=C1O (addition): broken N2-H5; formed C1-C4, H5-C3; barrier 90 ± 4 kJ/mol; ΔE = -173 ± 4 kJ/mol

O=[C:3]=[CH:4]/C=C\Cl.O[C:1]1=C([OH:2])NC1 → O=[C:3]([C:1]1(O)CNC1=[O:2])[CH2:4]/C=C\Cl (addition): broken O2-H5; formed C1-C3, H5-C4; barrier 98 ± 4 kJ/mol; ΔE = -254 ± 4 kJ/mol

O=C=C/[CH:3]=[CH:4]\Cl.OC1=[C:1](O)C[NH:2]1 → O=C=C[C@@H:3]([C@:1]1(O)C[N:2]=C1O)[CH2:4]Cl (addition): broken N2-H5; formed C1-C3, H5-C4; barrier 107 ± 4 kJ/mol; ΔE = -167 ± 4 kJ/mol

O=[C:2]=[CH:3]/C=C\Cl.OC1=C([OH:1])CN1 → O=[C:2]([O:1]C1=C(O)NC1)[CH2:3]/C=C\Cl (addition): broken O1-H4; formed O1-C2, H4-C3; barrier 151 ± 4 kJ/mol; ΔE = -162 ± 4 kJ/mol